Calculated relative energies of isomers, kJ/mol (gas phase, electronic energies; best shapes found; ±2 kJ/mol)

isomer,energy
NC(=O)C#CCC=C=O,0
N=C1C=C2CC2C(=O)O1,11
NC1=C=C2CC2C(=O)O1,165

---

isomer,energy
CN1CCC=C1C=O,0
C=[N+]1CCC/C1=C\[O-],72
C/N=C(\C=O)C1CC1,85
CN1CCC2OC=C21,195